Computed reactions and their energies (electronic energies, gas phase; reactants and products apart; from a machine-learned potential, ±2 kJ/mol)

C[C:1]#C[CH2:2][CH:3](CN)[OH:4]>>C[CH:1]=C=[CH2:2].NC[CH:3]=[O:4]
broken C2-C3, O4-H5; formed C1-H5
ΔE = 80 kJ/mol

C[C:1]#C[CH2:2][CH:3](O)[CH2:4]N>>C[CH:1]=C=[CH2:2].N/[CH:4]=[CH:3]/O
broken C2-C3, C4-H5; formed C1-H5
ΔE = 119 kJ/mol

CC#C[CH2:1][CH:2](CN)[OH:3]>>CC#C/[CH:1]=[CH:2]/CN.[OH2:3]
broken C1-H4, C2-O3; formed O3-H4
ΔE = 57 kJ/mol

C[C:1]#[C:2]CC(CN)[OH:3]>>C/[CH:1]=[C:2]1\CC(CN)[O:3]1
broken O3-H4; formed C1-H4, C2-O3
ΔE = -17 kJ/mol

CC#CC[CH:1]([OH:2])[CH2:3]N>>CC#CC[CH:1]=[O:2].N[CH3:3]
broken C1-C3, O2-H4; formed C3-H4
ΔE = 79 kJ/mol

* * *

CBC1=[CH:3]C[NH:4]1.SC[C:1]1=[CH:2]NC1>>C/[BH-]=C1\[CH:3]2C[NH+:4]1[CH:2]1NC[C:1]12CS
formed C1-C3, C2-N4
ΔE = -55 kJ/mol

* * *

CCSC(O)[N:1]([NH2:2])[S:3]C(C)=[O:4]>>CC(=[S:3])[OH:4].CCSC(O)[N:1]=[NH:2]
broken N1-S3, N2-H5; formed O4-H5
ΔE = 59 kJ/mol

CC[S:1][CH:2](N(N)SC(C)=O)[OH:3]>>CC(=O)SN(N)[CH:2]=[O:3].CC[SH:1]
broken S1-C2, O3-H4; formed S1-H4
ΔE = 10 kJ/mol

CCS[CH:1](O)[N:2](N)[S:3]C(C)=[O:4]>>CC(=[S:3])[OH:4].CCS/[C:1](O)=[N:2]/N
broken C1-H5, N2-S3; formed O4-H5
ΔE = -3 kJ/mol